Loss of water, calculated barrier (gas phase, electronic energies; closed-shell steps only)

(barrier; kJ/mol)
CCC(C)(O)COC#N>>CC/C(C)=C\OC#N.O  299 ± 3
N=C[C@@H](N)[C@H](O)CNS>>N=CC(N)/C=C/NS.O  321 ± 3
OCCOP1CC1>>C=COP1CC1.O  314 ± 2
N=C[C@@H](N)[C@H](O)CNS>>N=C/C(N)=C\CNS.O  291 ± 3
CC(C)=C1[C@@H](C)O[C@]1(N)O>>CC(C)=C1C(=N)OC1C.O  207 ± 3
CC(=N)C(OCF)C(N)(O)O>>CC(=N)C(OCF)C(=N)O.O  237 ± 3
CCCC(O)(CCN)SS>>CCC/C(=C\CN)SS.O  308 ± 3
C=C[C@@](C)(NC)[C@H](C)O>>C=CC(C)(C=C)NC.O  301 ± 3
C=CC[C@@H](NO)[C@@H]1CCP1O>>C=CCC(=N)C1CCP1O.O  257 ± 3
CC(C)C(C)(Cl)CCO>>C=CC(C)(Cl)C(C)C.O  287 ± 3
NC#CCCO>>C=CC#CN.O  289 ± 2
CC/N=C1/CCC(C)(O)O1>>C=C1CC/C(=N/CC)O1.O  282 ± 3
C=CC(=O)N(O)CN>>C=CC(=O)/N=C\N.O  299 ± 3
C=C(N)O>>C=C=N.O  269 ± 1
C[C@@H](C#CO)[C@H](N)O>>CC(C#CO)C=N.O  246 ± 2
NC1(O)CC1>>NC1=CC1.O  314 ± 1
C=CNC(O)[SiH2]C>>C=C/N=C\[SiH2]C.O  247 ± 2
CCO[C@@]1(N)[C@@H](NO)[C@@]1(C)O>>CCO[C@@]1(N)C(=N)[C@@]1(C)O.O  314 ± 3
C/C(=C1\NO1)C(C)(N)O>>CC(=N)/C(C)=C1/NO1.O  205 ± 3
OC1CC(=S)ON1>>O.S=c1cc[nH]o1  264 ± 2
CCC1(O)CCCC1>>CC[C@@]12CC[C@@H]1C2.O  417 ± 1